Isomers, calculated energies in kcal/mol (gas phase, electronic energies; best shapes found)

isomer,energy
C=C([O-])/[S+]=N\C,0
C=C([O-])/[S+]=N/C,0
C=C1ON(C)S1,13 ± 2

isomer,energy
O=C1CSC2OCN=C12,0
O=C(C=S)C1=NCOC1,13 ± 1
OC(=C=S)C1=NCOC1,18 ± 1
C=NC(C=O)C(=O)C=S,22 ± 1
[O-]/C(C=S)=C1\COC=[NH+]1,26 ± 1
O=C1C2=COCN2C1S,34 ± 1
[O-]/C(C=[SH+])=C1/COC=N1,38 ± 2

isomer,energy
O=C(CBr)SCB(O)O,0
OB(O)COC(=S)CBr,13 ± 1
OCB(O)OC(=S)CBr,27 ± 1
OB(O)CO/C(S)=C\Br,30 ± 1
OB1COC(CBr)SO1,36 ± 1

isomer,energy
CC1=[O+]CC(O)C1,0
CC1=[O+]C(CO)C1,19 ± 1
CC(=[OH+])CC1CO1,22 ± 1
CC(=O)CC1C[OH+]1,37 ± 1

isomer,energy
CC1CC(F)=CCO1,0
CC1=C(F)CC(C)O1,2 ± 1
C=C=C(F)CC(C)O,27 ± 1

isomer,energy
CC(=O)SCCC#N,0
CC(=S)OCCC#N,13 ± 1
C=C(S)OCCC#N,30 ± 1
CC(=S)/N=C1/CCO1,32 ± 1
CC(=S)OCC=C=N,39 ± 1